Loss of water, calculated (gas phase, no zero-point energy; products apart; closed-shell steps only)

(barrier, reaction energy; kcal/mol)
CSCC(N)(O)SC → CSCC(=N)SC.O: 55.9 ± 0.6, 6.3 ± 0.6
CC/C([SiH2]C(C)O)=C(/C)O → C=C[SiH2]/C(CC)=C(\C)O.O: 65.9 ± 0.7, 9.0 ± 0.7
N[C@H]1C[C@@H](O)[C@](N)(O)C1 → N[C@H]1C=C[C@](N)(O)C1.O: 67.6 ± 0.6, 13.5 ± 0.6
CCCC(O)(C#N)[SiH2]N → CCC/C(C#N)=[SiH]\N.O: 71.7 ± 0.7, 19.5 ± 0.6
CCOCC(C)(C)O → C=C(C)COCC.O: 71.9 ± 0.3, 17.9 ± 0.3
C#CC(O)/N=C/C → C#C/C=N/C=C.O: 74.6 ± 0.5, 12.6 ± 0.5
CCC(O)(Cl)COC → C/C=C(/Cl)COC.O: 80.1 ± 0.6, 20.9 ± 0.6
CC1CCC=C(CO)C1 → C=C1C=CCC(C)C1.O: 85.2 ± 0.4, 7.7 ± 0.4
N/C=C(\F)C(O)(O)CBr → N=C/C(F)=C(\O)CBr.O: 88.2 ± 0.6, 16.8 ± 0.6
CC1=C[C@H](O)[C@H](F)CC1 → CC1=C=CC(F)CC1.O: 88.8 ± 0.6, 54.7 ± 0.6